Easiest reactions found, calculated (gas phase, electronic energies; products apart; closed-shell steps only; machine-learned potential)

From C=C1OC=C(CS)[Si]1(C)C
1. C=C1O[C@@H]2SC[C@H]2[Si]1(C)C; activation energy 54.7 ± 2.1 kcal/mol   reaction energy +19.4 ± 0.7 kcal/mol
2. C=C1OCC2(CS2)[Si]1(C)C; activation energy 60.8 ± 2.1 kcal/mol   reaction energy +4.6 ± 0.7 kcal/mol
3. C=CO/C=C(/CS)[Si](=C)C; activation energy 88.7 ± 0.8 kcal/mol   reaction energy +49.4 ± 0.7 kcal/mol

---

From C/N=C1/C(C)(C)CCC1(C)N
1. C/N=C1\C(C)=CCC1(C)C.N; activation energy 73.9 ± 0.8 kcal/mol   reaction energy +10.3 ± 0.8 kcal/mol
2. CCC(C)(C)/C(=N/C)C(C)=N; activation energy 83.9 ± 2.1 kcal/mol   reaction energy +12.6 ± 0.8 kcal/mol
3. C=C(N)/C(=N\C)C(C)(C)CC; activation energy 105.9 ± 0.8 kcal/mol   reaction energy +15.2 ± 0.8 kcal/mol
4. C/N=C1\C(CN)CCC1(C)C; activation energy 110.9 ± 2.2 kcal/mol   reaction energy +1.2 ± 0.8 kcal/mol